Computed reactions and their energies (gas phase, electronic energies; reactants and products apart; closed-shell steps only; from a machine-learned potential, ±0.03 eV)

reactant: C[SH:3].C[Si](C)(Cl)[CH2:1][NH2:2]
product: C[Si](C)(Cl)[CH2:1][S:3]C.[NH3:2]
bonds: broken C1–N2, S3–H4; formed C1–S3, N2–H4
reaction energy: -0.52 eV

reactant: C[Si](C)(Cl)C[NH2:1].[CH3:2][SH:3]
product: C[Si](C)(Cl)C[NH:1][CH3:2].[SH2:3]
bonds: broken N1–H4, C2–S3; formed N1–C2, H4–S3
reaction energy: 0.12 eV

reactant: C[Si:1](Cl)(CN)[CH3:2].[CH3:3][SH:4]
product: C[Si:1](Cl)(CN)[SH:4].[CH3:2][CH3:3]
bonds: broken Si1–C2, C3–S4; formed Si1–S4, C2–C3
reaction energy: -0.72 eV

reactant: CC[Si:1](C)(C)[Cl:2].C[SH:3]
product: CC[Si:1](C)(C)[S:3]C.[ClH:2]
bonds: broken Si1–Cl2, S3–H4; formed Si1–S3, Cl2–H4
reaction energy: 0.52 eV

reactant: C[CH2:1][Si:2](C)(C)Cl.C[SH:3]
product: C[CH3:1].C[Si:2](C)(Cl)[S:3]C
bonds: broken C1–Si2, S3–H4; formed C1–H4, Si2–S3
reaction energy: -0.73 eV

reactant: CC[Si:1](C)(Cl)[CH3:2].C[SH:3]
product: CC[Si:1](C)(Cl)[S:3]C.[CH4:2]
bonds: broken Si1–C2, S3–H4; formed Si1–S3, C2–H4
reaction energy: -0.72 eV

reactant: C[CH2:1][Si:2](C)(C)Cl.S[CH3:3]
product: C[CH3:1].C[Si:2](C)(Cl)[CH2:3]S
bonds: broken C1–Si2, C3–H4; formed C1–H4, Si2–C3
reaction energy: -0.08 eV

reactant: C[SH:4].C[Si](C)(Cl)[CH2:1][CH:2]1CC[CH2:3]1
product: C[SH:4].C[Si](C)(Cl)/[CH:1]=[CH:2]/CC[CH3:3]
bonds: broken C1–H5, C2–C3, S4–H6; formed C3–H6, H5–S4
reaction energy: -0.24 eV

reactant: C#CC[CH2:1][Si:2](C)(C)Cl.C[SH:3]
product: C#CC[CH3:1].C[Si:2](C)(Cl)[S:3]C
bonds: broken C1–Si2, S3–H4; formed C1–H4, Si2–S3
reaction energy: -0.73 eV

reactant: C[SH:3].C[Si](C)(Cl)CC[C:1]#[CH:2]
product: C[Si](C)(Cl)CC/[CH:1]=[CH:2]/[S:3]C
bonds: broken S3–H4; formed C1–H4, C2–S3
reaction energy: -1.54 eV

reactant: C[SH:3].C[Si](C)(Cl)CC[C:1]#[CH:2]
product: C[Si](C)(Cl)CC[C:1](=[CH2:2])[S:3]C
bonds: broken S3–H4; formed C1–S3, C2–H4
reaction energy: -1.62 eV

reactant: C[Si](C)(Cl)CC[C:1]#[CH:2].S[CH3:3]
product: C[Si](C)(Cl)CC[C:1](=[CH2:2])[CH2:3]S
bonds: broken C3–H4; formed C1–C3, C2–H4
reaction energy: -1.62 eV

reactant: C[Si](C)(Cl)CC[C:1]#[CH:2].[CH3:3][SH:4]
product: C[Si](C)(Cl)CC/[C:1](=[CH:2]/[CH3:3])[SH:4]
bonds: broken C3–S4; formed C1–S4, C2–C3
reaction energy: -1.78 eV

reactant: C#CCC[Si:1](C)(Cl)[CH3:2].S[CH3:3]
product: C#CCC[Si:1](C)(Cl)[CH2:3]S.[CH4:2]
bonds: broken Si1–C2, C3–H4; formed Si1–C3, C2–H4
reaction energy: -0.06 eV

reactant: COC[Si:1](C)(Cl)[CH3:2].C[SH:3]
product: COC[Si:1](C)(Cl)[S:3]C.[CH4:2]
bonds: broken Si1–C2, S3–H4; formed Si1–S3, C2–H4
reaction energy: -0.72 eV

reactant: CO[CH2:1][Si:2](C)(C)Cl.S[CH3:3]
product: CO[CH3:1].C[Si:2](C)(Cl)[CH2:3]S
bonds: broken C1–Si2, C3–H4; formed C1–H4, Si2–C3
reaction energy: -0.17 eV

reactant: C[OH:3].C[Si:1](C)(C)[Cl:2]
product: C[Si:1](C)(C)[O:3]C.[ClH:2]
bonds: broken Si1–Cl2, O3–H4; formed Si1–O3, Cl2–H4
reaction energy: 0.11 eV

reactant: C[OH:3].C[Si:1](C)(Cl)[CH3:2]
product: C[Si:1](C)(Cl)[O:3]C.[CH4:2]
bonds: broken Si1–C2, O3–H4; formed Si1–O3, C2–H4
reaction energy: -1.20 eV

reactant: C[OH:3].C[Si:1](C)(CCN)[Cl:2]
product: C[Si:1](C)(CCN)[O:3]C.[ClH:2]
bonds: broken Si1–Cl2, O3–H4; formed Si1–O3, Cl2–H4
reaction energy: 0.11 eV

reactant: C[OH:3].C[Si:1](Cl)(CCN)[CH3:2]
product: C[Si:1](Cl)(CCN)[O:3]C.[CH4:2]
bonds: broken Si1–C2, O3–H4; formed Si1–O3, C2–H4
reaction energy: -1.17 eV

reactant: C[Si:1](C)(CCN)[Cl:2].[CH3:3][OH:4]
product: C[Si:1](C)(CCN)[OH:4].[Cl:2][CH3:3]
bonds: broken Si1–Cl2, C3–O4; formed Si1–O4, Cl2–C3
reaction energy: -0.16 eV

reactant: C[Si:1](Cl)(CCN)[CH3:2].O[CH3:3]
product: C[Si:1](Cl)(CCN)[CH2:3]O.[CH4:2]
bonds: broken Si1–C2, C3–H4; formed Si1–C3, C2–H4
reaction energy: 0.09 eV

reactant: CSC[Si:1](C)(Cl)[CH3:2].C[OH:3]
product: CSC[Si:1](C)(Cl)[O:3]C.[CH4:2]
bonds: broken Si1–C2, O3–H4; formed Si1–O3, C2–H4
reaction energy: -1.14 eV

reactant: CSC[Si](C)(Cl)[CH3:1].[CH3:2][OH:3]
product: CSC[Si](C)(Cl)[CH2:1][CH3:2].[OH2:3]
bonds: broken C1–H4, C2–O3; formed C1–C2, H4–O3
reaction energy: -0.50 eV